Lowest calculated barriers found (electronic energies, gas phase; products apart; closed-shell steps only)

**COn1cnc(Br)c1**
1. COC1N=CC(Br)=N1; barrier 1.75 ± 0.03 eV   ΔE = -1.01 ± 0.03 eV  ([1,5] shift of a group)
2. BrC1=C=NC=N1.CO; barrier 4.17 ± 0.03 eV   ΔE = 2.75 ± 0.09 eV  (loss of methanol)

* * *

**CN(C)BCC1CC1**
1. C/C=C/CBN(C)C; barrier 3.04 ± 0.03 eV   ΔE = -0.38 ± 0.02 eV
2. C=CCCBN(C)C; barrier 3.05 ± 0.09 eV   ΔE = -0.25 ± 0.02 eV
3. C=[N+](C)[BH-]1CC1CC; barrier 3.46 ± 0.09 eV   ΔE = 1.08 ± 0.02 eV
4. CC/C=C/BN(C)C; barrier 3.55 ± 0.02 eV   ΔE = -0.53 ± 0.02 eV

* * *

**BCC(F)(F)F**
1. BF.C=C(F)F; barrier 0.97 ± 0.02 eV   ΔE = -0.01 ± 0.02 eV
2. CBC(F)(F)F; barrier 2.54 ± 0.02 eV   ΔE = -0.09 ± 0.02 eV
3. BC=C(F)F.F; barrier 2.71 ± 0.02 eV   ΔE = 1.01 ± 0.02 eV  (loss of hydrogen fluoride)

* * *

**CO[C@H]1C(N)=N[C@@H]1C**
1. C/C=N/C(N)=C/OC; barrier 1.28 ± 0.02 eV   ΔE = 0.01 ± 0.02 eV  (ring opening)
2. C=O.CC1C=C(N)N1; barrier 2.64 ± 0.02 eV   ΔE = 1.04 ± 0.02 eV  (loss of formaldehyde)
3. CO[C@H]1C(=N)N[C@@H]1C; barrier 2.66 ± 0.02 eV   ΔE = 0.00 ± 0.02 eV  ([1,3] hydrogen shift)
4. COCC(C)N=C=N; barrier 3.93 ± 0.03 eV   ΔE = -0.17 ± 0.02 eV

* * *

**O=C(O)CCBc1ccc(Cl)cc1**
1. CCBc1ccc(Cl)cc1.O=C=O; barrier 3.29 ± 0.04 eV   ΔE = -0.21 ± 0.04 eV  (loss of carbon dioxide)
2. OCCBc1ccc(Cl)cc1.[C-]#[O+]; barrier 4.68 ± 0.04 eV   ΔE = 1.16 ± 0.04 eV  (loss of carbon monoxide)

* * *

**O=NCCS**
1. [O-][NH+]1CCS1; barrier 1.27 ± 0.09 eV   ΔE = 0.80 ± 0.02 eV
2. C=C.O=NS; barrier 2.06 ± 0.02 eV   ΔE = 0.88 ± 0.02 eV  (loss of ethylene)
3. C=NOCS; barrier 2.61 ± 0.09 eV   ΔE = -0.25 ± 0.02 eV  ([1,3] shift of a group)
4. O/N=C/CS; barrier 2.67 ± 0.02 eV   ΔE = -0.71 ± 0.02 eV  ([1,3] hydrogen shift)
5. C=CN=O.S; barrier 2.92 ± 0.02 eV   ΔE = 0.78 ± 0.02 eV  (loss of hydrogen sulfide)

* * *

**CC1=C(C)N(N)CC1=O**
1. CC1=C(C)C(=O)C=N1.N; barrier 2.70 ± 0.03 eV   ΔE = 0.04 ± 0.03 eV  (loss of ammonia)
2. CC(=N\N)/C(C)=C1\CO1; barrier 2.76 ± 0.03 eV   ΔE = 1.91 ± 0.03 eV  ([1,5] shift of a group)
3. C[C@H]1C(=O)CN2N[C@]12C; barrier 3.04 ± 0.03 eV   ΔE = 0.56 ± 0.03 eV
4. C=C1C(C)=C([O-])C[NH+]1N; barrier 3.23 ± 0.03 eV   ΔE = 1.66 ± 0.03 eV  ([1,3] hydrogen shift)
5. CC(=O)/C(C)=C(/C)N=N; barrier 5.06 ± 0.03 eV   ΔE = 0.76 ± 0.03 eV

* * *

**CC/N=C(CO)/C(C)=N\C**
1. C=C(/N=C/C)/C(C)=N\C.O; barrier 2.79 ± 0.03 eV   ΔE = 0.14 ± 0.03 eV  (loss of water)
2. C/C=N/C.C=O.[C-]#[N+]CC; barrier 3.14 ± 0.03 eV   ΔE = 1.59 ± 0.03 eV
3. C=O.CC/N=C/C(C)=N\C; barrier 3.99 ± 0.03 eV   ΔE = 0.66 ± 0.03 eV  (loss of formaldehyde)